Calculated reactions (electronic energies, gas phase; relative to separate molecules; closed-shell steps only; machine-learned potential)

reactant: CN[C:1](C)=C=[C:2](O)[CH:3](C)[OH:4]
product: CN[CH:1](C)C#[C:2]O.C[CH:3]=[O:4]
bonds: broken C2–C3, O4–H5; formed C1–H5
barrier: 58.3 ± 0.7 kcal/mol

reactant: CN[C:1](C)=C=[C:2](O)[CH:3](O)[CH3:4]
product: CN[CH:1](C)C#[C:2]O.O[CH:3]=[CH2:4]
bonds: broken C2–C3, C4–H5; formed C1–H5
barrier: 70.2 ± 0.7 kcal/mol

reactant: CNC(C)=C=[C:1](O)[CH:2](C)[OH:3]
product: CNC(C)=C=[CH:1]O.C[CH:2]=[O:3]
bonds: broken C1–C2, O3–H4; formed C1–H4
barrier: 87.6 ± 0.7 kcal/mol

reactant: CC(=C=[C:2](O)[CH:3](C)O)[NH:1]C
product: C/C(C#[C:2]O)=[N:1]\C.C[CH2:3]O
bonds: broken N1–H4, C2–C3; formed C3–H4
barrier: 88.2 ± 0.7 kcal/mol

reactant: CN[C:1](=C=C(O)[CH:3](C)O)[CH3:2]
product: CN[C:1]#C/C(O)=[C:3](\C)O.[CH4:2]
bonds: broken C1–C2, C3–H4; formed C2–H4
barrier: 89.3 ± 0.8 kcal/mol

reactant: C1C[C@:2]2([NH2:1])[C@H](O1)[CH2:3]2
product: C1C[C:2](=[NH:1])C([CH3:3])O1
bonds: broken N1–H4, C2–C3; formed C3–H4
barrier: 56.8 ± 2.1 kcal/mol

reactant: N[C@:1]12C[CH2:2][O:3][C@H:4]1C2
product: N[C:1]1(C[CH:4]=[O:3])C[CH2:2]1
bonds: broken C1–C4, C2–O3; formed C1–C2
barrier: 64.2 ± 2.1 kcal/mol

reactant: N[C@]12CC[O:1][C@H:2]1[CH2:3]2
product: NC1(CC[OH:1])[CH:2]=[CH:3]1
bonds: broken O1–C2, C3–H4; formed O1–H4
barrier: 79.6 ± 0.6 kcal/mol

reactant: C1C[C@:2]2([NH2:1])C[C@@H:3]2O1
product: C1C[C:2](=[NH:1])C[CH2:3]O1
bonds: broken N1–H4, C2–C3; formed C3–H4
barrier: 84.8 ± 0.5 kcal/mol

reactant: N[C@@]12C[C@@H]1[O:3][CH2:2][CH2:1]2
product: N[C@@]1([CH:1]=[CH2:2])C[C@@H]1[OH:3]
bonds: broken C1–H4, C2–O3; formed O3–H4
barrier: 87.0 ± 0.5 kcal/mol

reactant: C1[C@@H]2OC[CH2:3][C@:2]12[NH2:1]
product: C1C(OC[CH3:3])[C:2]1=[NH:1]
bonds: broken N1–H4, C2–C3; formed C3–H4
barrier: 107.2 ± 0.5 kcal/mol

reactant: C/[C:1](=C\[SH:2])CS.FCN[N:3]=[S:4]
product: C[C:1](C=[S:2])(CS)[N:3](NCF)[SH:4]
bonds: broken S2–H5; formed C1–N3, H5–S4
barrier: 25.4 ± 0.8 kcal/mol